Computed reactions and their energies (gas phase, electronic energies; products apart, ions in contact; ±0.7 kcal/mol)

CCC1(CC)CSN(C)O1
→ C=C(CC)CC.C[N+]([O-])=S: ΔE = 25.6 kcal/mol
→ C=NOC(CC)(CC)CS: ΔE = -2.3 kcal/mol
→ C=NSCC(O)(CC)CC: ΔE = -28.9 kcal/mol

COC[N+]#C/C=C\C(=O)OC
→ C=[O+]C/N=C/C=C\C(=O)OC: ΔE = 17.7 kcal/mol
→ C=O.C[O+](C)C(=O)/C=C\C#N: ΔE = 34.3 kcal/mol
→ C=O.COC(/C=C\C#N)=[O+]\C: ΔE = 15.3 kcal/mol